Easiest reactions found, calculated (gas phase, no zero-point energy; reactants and products apart; machine-learned potential)

reaction, reaction energy, barrier (kcal/mol)
C/N=C1\CS1.CN(C)C(N)=O -> C=N[C@@]1([C@](N)(O)N(C)C)CS1 | 2.2 ± 0.8 | 48.3 ± 0.8
C/N=C1\CS1.CN(C)C(N)=O -> CN(C)C(=N)ON(C)C1CS1 | 29.0 ± 0.8 | 69.5 ± 0.8
NCP1OCC1O -> NCPOCC=O | -3.3 ± 0.5 | 46.7 ± 2.1
NCP1OCC1O -> NC[P-]OCC=[OH+] | 41.5 ± 2.1 | 50.3 ± 2.1
NCP1OCC1O -> N/C=P\C(O)CO | 1.4 ± 0.5 | 58.3 ± 0.5
NCP1OCC1O -> N/C=P/C(O)CO | 3.3 ± 0.5 | 59.1 ± 0.5
NCP1OCC1O -> C=O.NC/P=C/O | 29.7 ± 0.5 | 62.0 ± 0.5
NCP1OCC1O -> OCCOP1CN1 | -8.6 ± 0.5 | 68.8 ± 0.5
NCP1OCC1O -> NCP12=CC1O2.O | 10.2 ± 0.5 | 77.3 ± 0.5